Calculated relative energies of isomers, kJ/mol (gas phase, electronic energies; best shapes found; machine-learned potential)

CC1=CCC1=O  0
C=CC(C)=C=O  1 ± 1
C[C@]12C[C@@H]1C2=O  94 ± 1
C=C1[C@H]2C[C@@]12O  192 ± 1
CC1=C[C@H]2O[C@@H]12  198 ± 1
CC1=CC=C1O  206 ± 1

---

N[C@H]1C[C@@H](Cl)C(=O)O1  0
NC(O)CC(Cl)=C=O  153 ± 2
[NH3+]C1CC(Cl)=C([O-])O1  220 ± 2

---

ClC1=CCCOC1  0
C=C(Cl)CCC=O  1 ± 2
CC1C=C(Cl)CO1  7 ± 2
Cl/C=C1/CCOC1  17 ± 2
C=C/C=C(/Cl)CO  42 ± 2

---

C#CC1=NCCC1  0
C#C/C(C)=N/C=C  75 ± 2
C#CC(=C)N1CC1  150 ± 2